Calculated start, saddle point and product (electronic energies, gas phase; machine-learned potential, ±3 kJ/mol)

CCC(C=C=O)C(=O)S → CCC(C=C=O)C(O)=S ([1,3] hydrogen shift)

Reactant (Å):
C 2.16 0.19 0.01
C 0.95 -0.22 0.83
C -0.33 -0.26 -0.01
C -1.52 -0.73 0.79
C -2.25 -1.75 0.42
O -2.88 -2.67 0.08
C -0.66 1.13 -0.53
O -0.67 2.11 0.17
S -1.06 1.16 -2.27
H 2.32 -0.50 -0.83
H 3.06 0.18 0.62
H 2.05 1.19 -0.40
H 1.10 -1.21 1.26
H 0.79 0.47 1.65
H -0.19 -0.93 -0.86
H -1.82 -0.19 1.68
H -1.33 2.48 -2.28

Transition state (Å), 132 kJ/mol above it:
C 2.14 0.23 -0.03
C 0.92 -0.16 0.79
C -0.33 -0.33 -0.07
C -1.53 -0.73 0.76
C -2.27 -1.77 0.45
O -2.91 -2.71 0.18
C -0.67 0.96 -0.77
O -0.77 2.05 -0.12
S -0.99 1.21 -2.41
H 2.36 -0.52 -0.80
H 3.02 0.31 0.61
H 2.00 1.19 -0.53
H 1.09 -1.11 1.31
H 0.72 0.59 1.55
H -0.15 -1.09 -0.84
H -1.83 -0.13 1.61
H -1.06 2.47 -1.36

Product (Å), at 10 kJ/mol:
C 2.13 0.22 -0.15
C 0.93 -0.15 0.71
C -0.35 -0.35 -0.11
C -1.52 -0.69 0.79
C -2.29 -1.72 0.53
O -2.96 -2.64 0.30
C -0.69 0.90 -0.90
O -0.82 1.96 -0.09
S -0.89 0.97 -2.51
H 2.33 -0.54 -0.90
H 3.03 0.32 0.47
H 1.98 1.17 -0.66
H 1.12 -1.08 1.24
H 0.75 0.62 1.46
H -0.20 -1.14 -0.84
H -1.76 -0.08 1.64
H -1.06 2.71 -0.65

Bond lengths, start to saddle to product (Å; atoms in order): S9-H17 1.34, 1.64, 2.55; O8-H17 2.56, 1.35, 0.97


CCC#CSC(C)OC → C=COC.CCC=C=S

Reactant (Å):
C -1.55 -2.73 0.77
C -0.16 -2.70 1.40
C 0.56 -1.47 1.09
C 1.11 -0.42 0.81
S 1.94 1.00 0.46
C 0.58 2.03 -0.23
C -0.60 2.12 0.70
O 0.11 1.57 -1.46
C 1.06 1.67 -2.51
H -1.48 -2.63 -0.31
H -2.05 -3.66 1.01
H -2.15 -1.90 1.14
H -0.24 -2.81 2.48
H 0.43 -3.55 1.04
H 1.08 3.00 -0.34
H -1.35 2.77 0.27
H -1.03 1.12 0.84
H -0.29 2.50 1.67
H 1.91 1.02 -2.33
H 0.55 1.36 -3.42
H 1.41 2.70 -2.62

Transition state (Å), 166 kJ/mol above it:
C -1.76 -2.21 0.88
C -0.37 -2.27 1.52
C 0.51 -1.18 1.04
C 1.60 -0.74 0.60
S 2.64 0.33 0.01
C 0.33 1.87 -0.34
C -0.54 1.34 0.61
O 0.08 1.63 -1.62
C 1.08 2.09 -2.54
H -1.68 -2.25 -0.21
H -2.37 -3.05 1.21
H -2.27 -1.29 1.15
H -0.47 -2.22 2.60
H 0.10 -3.22 1.29
H 1.12 2.57 -0.11
H -1.52 1.08 0.25
H -0.07 0.11 0.85
H -0.49 1.80 1.59
H 1.99 1.52 -2.38
H 0.69 1.91 -3.53
H 1.26 3.15 -2.40

Product (Å), at 45 kJ/mol:
C -0.80 -2.24 -0.49
C 0.15 -2.30 0.70
C 0.64 -0.92 1.07
C 1.85 -0.49 0.84
S 3.30 0.03 0.54
C -0.23 2.29 0.28
C -0.84 2.61 1.41
O -0.82 1.52 -0.67
C -0.01 1.28 -1.81
H -0.28 -1.89 -1.38
H -1.21 -3.23 -0.71
H -1.63 -1.56 -0.30
H -0.36 -2.73 1.56
H 1.00 -2.94 0.47
H 0.78 2.61 0.05
H -1.85 2.28 1.62
H -0.06 -0.20 1.49
H -0.33 3.22 2.13
H 0.91 0.76 -1.53
H -0.59 0.66 -2.48
H 0.23 2.22 -2.31

Bond lengths, start to saddle to product (Å; atoms in order): S5-C6 1.85, 2.80, 4.20; C7-H17 1.09, 1.33, 2.92; C3-H17 3.05, 1.44, 1.08


C[C@H](Cl)C[C@@H](F)NO → CC(Cl)C/C=N/O.F (loss of hydrogen fluoride)

Reactant (Å):
C -1.14 2.33 0.49
C -1.14 0.83 0.28
Cl -1.85 0.05 1.74
C 0.27 0.30 0.06
C 0.31 -1.18 -0.24
F -0.52 -1.43 -1.34
N 1.65 -1.58 -0.49
O 1.69 -2.99 -0.69
H -0.53 2.60 1.34
H -0.74 2.83 -0.40
H -2.15 2.70 0.66
H -1.78 0.54 -0.54
H 0.69 0.83 -0.80
H 0.88 0.51 0.93
H -0.09 -1.78 0.58
H 1.94 -1.18 -1.38
H 2.33 -3.28 -0.04

Transition state (Å), 194 kJ/mol above it:
C -1.16 2.28 0.46
C -1.06 0.78 0.34
Cl -1.91 0.00 1.73
C 0.38 0.30 0.32
C 0.51 -1.16 0.13
F -0.27 -0.80 -1.88
N 1.47 -1.66 -0.59
O 1.49 -3.05 -0.63
H -0.67 2.63 1.37
H -0.69 2.74 -0.40
H -2.20 2.59 0.49
H -1.55 0.40 -0.56
H 0.92 0.82 -0.47
H 0.85 0.54 1.29
H -0.04 -1.84 0.78
H 1.32 -1.22 -1.55
H 2.43 -3.27 -0.67

Product (Å), at -23 kJ/mol:
C -1.30 2.14 0.49
C -1.09 0.65 0.47
Cl -1.98 -0.10 1.84
C 0.38 0.27 0.55
C 0.61 -1.20 0.48
F 1.49 -0.16 -2.72
N 1.09 -1.69 -0.60
O 1.22 -3.08 -0.52
H -0.89 2.57 1.40
H -0.80 2.59 -0.37
H -2.36 2.38 0.44
H -1.53 0.21 -0.43
H 0.90 0.76 -0.28
H 0.79 0.66 1.48
H 0.35 -1.85 1.31
H 1.38 -0.75 -1.99
H 1.58 -3.31 -1.38

Changing bonds at start, saddle and product (Å; atoms numbered as listed): C5-F6 1.40, 2.19, 3.47; N7-H16 1.02, 1.06, 1.71; F6-H16 2.47, 1.68, 0.94